Computed reactions, easiest found (electronic energies, gas phase; reactants and products apart; closed-shell steps only; from a machine-learned potential)

# C=NCCBr.O=C=C([S-])C=[OH+]

| product | barrier (kJ/mol) | reaction energy (kJ/mol) | kind |
|---|---|---|---|
| O/C=C1/[C]OCN(CCBr)S1 | 269 ± 4 | +75 ± 3 | [4+2] cycloaddition |

# C=C(C)[C@@H]1CC[C@@H](CC#N)C1=O

| product | barrier (kJ/mol) | reaction energy (kJ/mol) | kind |
|---|---|---|---|
| C#CC.N#CCC1CCC=C1O | 312 ± 4 | +197 ± 4 |  |
| C=C(C)C1=C(O)C(CC#N)CC1 | 319 ± 4 | +20 ± 4 | [1,3] hydrogen shift |
| C=C(C)/C=C/CC(C=O)CC#N | 372 ± 4 | +80 ± 4 |  |
| C=C(C)C(C=O)C/C=C/CC#N | 384 ± 4 | +99 ± 4 |  |
| C=C(C)[C@@H]1CC[C@@H](C=C=N)C1=O | 398 ± 4 | +116 ± 4 |  |
| C.C#C[C@@H]1CC[C@@H](CC#N)C1=O | 494 ± 4 | +150 ± 4 | loss of methane |

# O=[N+]([O-])C=S

| product | barrier (kJ/mol) | reaction energy (kJ/mol) | kind |
|---|---|---|---|
| O=NOC=S | 157 ± 2 | -49 ± 2 | [1,2] shift of a group |
| O=NO.[C-]#[S+] | 189 ± 2 | +94 ± 2 |  |
| [CH]SON=O | 192 ± 2 | +145 ± 2 | [2,2] sigmatropic shift |
| [O-][N+]1=CSO1 | 199 ± 9 | +98 ± 1 | ring closure (ring of 4) |

# OC(S)OC(=C=C(F)P)C=S

| product | barrier (kJ/mol) | reaction energy (kJ/mol) | kind |
|---|---|---|---|
| O=C(C=S)/C=C(/F)P.OC=S | 75 ± 3 | -84 ± 3 |  |
| O=C(C=S)/C=C(\F)P.OC=S | 98 ± 3 | -69 ± 3 |  |
| O[C@@H]1OC(=C=C(F)P)[C@H](S)S1 | 102 ± 3 | -68 ± 3 |  |
| OC(S)O/C(=C/S)C1=[PH]=C1F | 117 ± 4 | +19 ± 3 |  |
| O[C@@H](S)OC1=C(C(F)=P)[C@@H]1S | 168 ± 3 | +57 ± 3 |  |
| OC(S)O/C(C=S)=C\C(F)=P | 175 ± 9 | -84 ± 3 | [1,3] hydrogen shift |
| OC(=C=C(F)P)C=S.OC=S | 193 ± 3 | 0 ± 3 |  |

# C=CCNCl.CC(O)=C=NN

| product | barrier (kJ/mol) | reaction energy (kJ/mol) | kind |
|---|---|---|---|
| C=CCN(Cl)/C(NN)=C(/C)O | 214 ± 3 | -111 ± 3 | addition |
| CC(=C=NN)OCCCNCl | 224 ± 3 | -75 ± 3 | addition |

# COC(C)(C)N(C)CN

| product | barrier (kJ/mol) | reaction energy (kJ/mol) | kind |
|---|---|---|---|
| C=O.CC(C)N(C)CN | 231 ± 3 | +65 ± 3 | loss of formaldehyde |
| C=N.CNC(C)(C)OC | 233 ± 3 | +70 ± 3 |  |
| CC(C)=O.CN(C)CN | 290 ± 3 | +3 ± 3 | loss of acetone |